Computed reactions and barriers (gas phase, no zero-point energy; products apart; from a machine-learned potential, ±3 kJ/mol)

CN1CCC[SiH:3]1[C:2](=O)[CH3:1] → CN1CCC[SiH:3]1[CH3:1].[O+]#[C-:2] (loss of carbon monoxide): broken C1-C2, C2-Si3; formed C1-Si3; Ea = 183 kJ/mol, ΔE -18 kJ/mol

CN1CCC[SiH:2]1[C:1](C)=O → C[CH:1]=O.C[N+]1=[Si-:2]CCC1 (loss of acetaldehyde): broken C1-Si2, Si2-H3; formed C1-H3; Ea = 194 kJ/mol, ΔE 116 kJ/mol

CC(=[O:1])[SiH:2]1CCCN1C → C/C([OH:1])=[Si:2]1/CCCN1C ([1,3] hydrogen shift): broken Si2-H3; formed O1-H3; Ea = 248 kJ/mol, ΔE 136 kJ/mol

CN1CCC[SiH]1C([CH3:1])=[O:2] → CN1CCC[SiH]1C(=[CH2:1])[OH:2] ([1,3] hydrogen shift): broken C1-H3; formed O2-H3; Ea = 272 kJ/mol, ΔE 17 kJ/mol

CC(=O)[SiH:1]1C[CH2:2]C[N:3]1C → CC(=O)[Si@H:1]1C[C@H:2]1C[NH:3]C (rearrangement): broken Si1-N3, C2-H4; formed Si1-C2, N3-H4; Ea = 330 kJ/mol, ΔE 194 kJ/mol